Isomers, calculated energies in kcal/mol (gas phase, electronic energies; best shapes found; machine-learned potential, ±0.6 kcal/mol)

CC1OS(=N)C1N < C[C@H]1ONS[C@H]1N < C=CC(N)SNO < CC(C=N)ONS
0, 9, 21, 25

---

CO/C(C=N)=C\C(C)S < CO/C(C=N)=C\CCS < CO/C(=C/N)C(C)C=S < CO/C(=C/N)CCC=S < CO/C(=C/N)[C@H]1C[C@@H]1S
0, 1, 2, 4, 12

---

C[C@H]1CO[C@@H](Cl)CC(=O)C1 < C=C(C)CC(=O)CC(O)Cl < C=C1CO[C@H](C[C@@H](O)Cl)C1 ≈ CC1=C[C@H](C[C@@H](O)Cl)OC1 < C=C(C)C/C(O)=C\C(O)Cl
0, 4, 12, 12, 19

---

CNCC(C#N)C(C)=O < CC(=O)CCN(C)C#N < CC(=O)C1CN(C)C1=N < CC(=O)C1=C(N)N(C)C1 < C/C(O)=C1/CN(C)C1=N
0, 3, 9, 14, 19

---

C=CC(=O)C(CC)CO < C=CC(=O)CCCCO < O[C@]12CCOC[C@@H]1CC2 ≈ C=C[C@]1(O)CC[C@H]1CO < C[C@@H]1OC[C@@H]2CC[C@]21O
0, 3, 17, 17, 31

---

CC1=CSCC(SS)=C1 ≈ CC1=CC2(CSC1)SS2 < CC1=CC(=S=S)CSC1 ≈ CC1=CC(=S)SCSC1
0, 0, 2, 2

---

O=C1CCCOCC1 < C=CCC(=O)CCO < C[C@H]1CC(=O)[C@H]1CO ≈ OC/C=C1/CCCO1 < C=C/C=C(/O)CCO < C=CC/C(O)=C\CO
0, 8, 10, 10, 14, 21

---

N#COC(=O)OCN < Cn1oc(=O)oc1=N < CNOC(=O)OC#N
0, 16, 41

---

CC(=N)[C@@H]1C[C@H](Cl)C1 ≈ CC(=N)[C@H]1CC[C@H]1Cl < C=CC(C)(N)/C=C/Cl < C[C@]1(N)[C@H]2[C@@H]1C[C@H]2Cl
0, 0, 9, 18

---

N=C1CCC=CNN1 < N=C1CCCC2NN12 < N#CCCC/C=[NH+]\[NH-] < C1=C2NNC(CC1)N2 < C1CC2=NC(C1)NN2
0, 8, 13, 32, 33